Loss of methanol, calculated barrier and reaction energy (electronic energies, gas phase; products apart, ions in contact; closed-shell steps only; ±0.03 eV)

barrier, reaction energy in eV
COC(=N)CCC(O)S → CO.N=C1CCC(S)O1: 2.68, +0.60
COC([SiH3])C=S → CO.[SiH3]C=C=S: 3.27, +0.30
C/C(N)=C(/C)P(C)CO → C=C(N)/C(C)=P/C.CO: 3.02, +1.20
COC1CCN(C)C1 → CN1C=CCC1.CO: 3.08, +0.60
CC[C@](C)(OC)[C@H]1C[C@H]1C → C/C=C(/C)[C@H]1C[C@H]1C.CO: 2.89, +0.66
COC(C)(CN)CC=N → C=C(CN)CC=N.CO: 3.08, +0.83
C#CCC(C)(Cl)OC → C#C/C=C(/C)Cl.CO: 3.10, +0.82
COC1C(=O)C=CC(=O)/C1=C/[O-] → CO.O=CC1=C=C([O-])C=CC1=O: 2.16, +1.74
CON(O)C(C)(C)C#N → CC(C)(C#N)N=O.CO: 1.89, -0.06
COC(C)(CN)CC=N → C/C(=C/N)CC=N.CO: 2.97, +0.47